[4+2] cycloaddition, calculated barrier and reaction energy (electronic energies, gas phase; relative to separate molecules; closed-shell steps only; machine-learned potential, ±0.8 kcal/mol)

barrier, reaction energy in kcal/mol
- C=P.c1ccc(C2CO2)nc1 → C1=C[C@@H]2CP[C@H]1C([C@@H]1CO1)=N2: 14, -15
- C=P.FCc1ccccn1 → FCC1=N[C@H]2C=C[C@@H]1PC2: 15, -15
- C=P.FCc1ccccn1 → FC[C@]12C=C[C@H](C=N1)PC2: 15, -15
- C=P.c1ccc(C2CO2)nc1 → C1=C[C@]2([C@H]3CO3)CP[C@H]1C=N2: 16, -12
- C=P.CC(=O)Oc1ccccn1 → CC(=O)O[C@]12C=C[C@H](C=N1)PC2: 16, -14
- CC(C)/C=C/P.FC#CC#CN1NO1 → CC(C)[C@H]1C(N2NO2)=C=C=C(F)[C@@H]1P: 22, -32
- C=C(C)C(=O)Br.N#CC=O → CC1=C(Br)OC(C=O)=NC1: 29, -10
- Brc1ccccn1.C=CC(=C)C → C=C(C)[C@H]1C[C@@H]2C=C[C@H]1N=C2Br: 29, -4
- C1=CCC=C1.OCCc1ccccn1 → OCCC1=N[C@H]2C=C[C@@H]1[C@@H]1CC=C[C@@H]12: 31, -2
- C=CC=C.Oc1ccccn1 → C=C[C@H]1C[C@@H]2C=C[C@@]1(O)N=C2: 39, +4
- C#CCc1ccccn1.C#N → C#CC[C@]12C=C[C@H](C=N1)N=C2: 40, +16
- [SiH3]c1ccccn1.c1cc[nH]c1 → [SiH3]C1=N[C@H]2C=C[C@@H]1[C@@H]1NC=C[C@@H]12: 41, +16
- C#N.Cc1ccc(-c2ccccn2)cc1 → C[C@@]12C=C[C@@](c3ccccn3)(C=C1)N=C2: 45, +24
- CN(C)c1ccccn1.c1c[nH]cn1 → CN(C)C1=C[C@H]2C=CN1[C@@H]1NC=N[C@H]21: 50, +29
- C#N.CSc1ccccn1 → CSC1=CC2C=CN1C=N2: 55, +38